Calculated reactions, lowest barriers found (gas phase, no zero-point energy; reactants and products apart; closed-shell steps only; machine-learned potential, ±0.5 kcal/mol)

Start: C=C(C)[SiH2]COC

| product | barrier (kcal/mol) | reaction energy (kcal/mol) | kind |
|---|---|---|---|
| C=C(C)C[SiH2]OC | 63.3 | -37.9 |  |
| C=C(C)[SiH](C)OC | 76.9 | -48.1 |  |
| C.C=C(C)[SiH2]C=O | 84.4 | 4.8 | loss of methane |
| CC1(C)COC[SiH2]1 | 88.2 | -15.8 |  |

---

Start: C=NC(=C)OO.C[C@H]1[C@@H](C)[C@@H]1Cl

| product | barrier (kcal/mol) | reaction energy (kcal/mol) | kind |
|---|---|---|---|
| C/N=C(\C[C@@]1(Cl)[C@@H](C)[C@H]1C)OO | 49.0 | -36.4 | addition |

---

Start: C#CN(O)C=S.O=NC(S)CO

| product | barrier (kcal/mol) | reaction energy (kcal/mol) | kind |
|---|---|---|---|
| O=NC(CO)SC[C]N(O)C=S | 34.5 | -6.5 | addition |